Easiest reactions found, calculated (electronic energies, gas phase; reactants and products apart; closed-shell steps only)

Reactions of Cl[C@H]1N=C[C@H]2NCN[C@H]1O2
* O[C@H]1/C=N\[C@H](Cl)/C=N/CN1, barrier 87 ± 3 kJ/mol, ΔE = -120 ± 3 kJ/mol
* O[C@@H]1NC/N=C\C=N/[C@@H]1Cl, barrier 291 ± 3 kJ/mol, ΔE = -189 ± 3 kJ/mol

Reactions of CC(=N)CSF.FC#CN1C=C1
* CC(=N)C[S+](F)/C=C\[N-]C#CF, barrier 42 ± 4 kJ/mol, ΔE = -278 ± 4 kJ/mol
* C/C(=C\SF)N/C(F)=C/N1C=C1, barrier 102 ± 4 kJ/mol, ΔE = -248 ± 4 kJ/mol

Reactions of C=C1OC1(C)[SiH2]SC
* CS[SiH2]C1(C)CC1=O, barrier 106 ± 9 kJ/mol, ΔE = -46 ± 2 kJ/mol
* C=C1O[SiH2][S+](C)[C-]1C, barrier 120 ± 2 kJ/mol, ΔE = -18 ± 2 kJ/mol
* C=C=C(C)O[SiH2]SC, barrier 192 ± 3 kJ/mol, ΔE = -124 ± 2 kJ/mol
* C=C(O)C(=C)[SiH2]SC, barrier 205 ± 2 kJ/mol, ΔE = -86 ± 2 kJ/mol
* CS/[SiH]=C(\C)C(C)=O, barrier 226 ± 2 kJ/mol, ΔE = -81 ± 2 kJ/mol
* C=C(O)/C(C)=[SiH]\SC, barrier 262 ± 2 kJ/mol, ΔE = -23 ± 2 kJ/mol

Reactions of C#CC1=CN1.S/C(=C\Cl)[C-]1C2O[S+]12
* C#C[C@]12N[C@H]1[C@@H](Cl)C(S)=C1SO[C@H]12, barrier 16 ± 4 kJ/mol, ΔE = -334 ± 4 kJ/mol
* SC1=C2SO[C@H]2C=C(C2=CN2)[C@H]1Cl, barrier 63 ± 4 kJ/mol, ΔE = -234 ± 4 kJ/mol
* C=[C-]C1=C[NH+]1C(Cl)C(=S)[C-]1C2O[S+]12, barrier 71 ± 4 kJ/mol, ΔE = -36 ± 4 kJ/mol
* S/C(=C1/[C@H]2O[S+]12)[C@@H](Cl)/C=[C-]\C1=CN1, barrier 81 ± 9 kJ/mol, ΔE = 16 ± 9 kJ/mol

Reactions of C1=CCCNN=1.CN(C)C1CC1
* CN(C)[C@H]1CC2=NNCC[C@H]2C1, barrier 274 ± 9 kJ/mol, ΔE = -376 ± 4 kJ/mol

Reactions of C=C1NC=C1CN
* C=C=C(C=N)CN, barrier 133 ± 2 kJ/mol, ΔE = -39 ± 2 kJ/mol
* CC1=NC=C1CN, barrier 297 ± 2 kJ/mol, ΔE = 83 ± 2 kJ/mol

Reactions of C#COC(C)(C)NC
* C=C(C)NC.C=C=O, barrier 83 ± 2 kJ/mol, ΔE = -51 ± 2 kJ/mol

Reactions of CC=C=C(Cl)CCF
* C=CC#CCCF.Cl, barrier 214 ± 2 kJ/mol, ΔE = 67 ± 2 kJ/mol
* CC=C=C=CCF.Cl, barrier 250 ± 2 kJ/mol, ΔE = 106 ± 2 kJ/mol
* C=CC(Cl)=C=CC.F, barrier 262 ± 2 kJ/mol, ΔE = 43 ± 2 kJ/mol

Reactions of CC#CC1CC(=O)OC1=O
* CC#CC(C=C=O)C(=O)O, barrier 270 ± 2 kJ/mol, ΔE = 106 ± 2 kJ/mol
* CC#CC(=C=O)CC(=O)O, barrier 284 ± 2 kJ/mol, ΔE = 90 ± 2 kJ/mol
* C=C1OC(=O)C=C=C(C)O1, barrier 298 ± 2 kJ/mol, ΔE = 190 ± 2 kJ/mol
* CC#CC1C=C(O)OC1=O, barrier 336 ± 2 kJ/mol, ΔE = 95 ± 2 kJ/mol
* Cc1cc2c(o1)OC(=O)C2, barrier 351 ± 2 kJ/mol, ΔE = -17 ± 2 kJ/mol
* C/C=C1/[C@@H]2C(=O)OC(=O)[C@H]12, barrier 361 ± 2 kJ/mol, ΔE = 14 ± 2 kJ/mol
* CC1=C=C2CC(=O)OC2O1, barrier 384 ± 2 kJ/mol, ΔE = 216 ± 2 kJ/mol

Reactions of C[SiH2]C(=S)C(C)(N)CO
* C.CC1(N)CO[SiH2]C1=S, barrier 219 ± 3 kJ/mol, ΔE = -53 ± 3 kJ/mol
* C/C(N)=C/O.C[SiH2]C=S, barrier 234 ± 3 kJ/mol, ΔE = 104 ± 3 kJ/mol
* C[SiH2][C@]1(S)C[C@]1(N)CO, barrier 270 ± 3 kJ/mol, ΔE = 43 ± 3 kJ/mol
* C=O.C[SiH2]C(=S)C(C)N, barrier 370 ± 3 kJ/mol, ΔE = 97 ± 3 kJ/mol

Reactions of CNN1C=CC1
* C=C/C=N/NC, barrier 84 ± 2 kJ/mol, ΔE = -112 ± 2 kJ/mol
* C1=NCC1.C=N, barrier 174 ± 2 kJ/mol, ΔE = -39 ± 2 kJ/mol
* C=C/C=N\NC, barrier 187 ± 2 kJ/mol, ΔE = -101 ± 2 kJ/mol
* C1=CNC1.C=N, barrier 231 ± 9 kJ/mol, ΔE = -3 ± 2 kJ/mol

Reactions of CN=C=CC(C)=S
* CS/C(C)=C\C#N, barrier 214 ± 2 kJ/mol, ΔE = -93 ± 2 kJ/mol
* C=C(S)C=C=NC, barrier 240 ± 2 kJ/mol, ΔE = 35 ± 2 kJ/mol